Ring opening: 6 computed examples (gas phase, no zero-point energy; closed-shell steps only)

(barrier, reaction energy; kcal/mol)
N[C@@H](Cl)[C@@H]1[C@H]2C=NN12 | N[C@@H](Cl)[C@@H]1C=CN=N1 | 27.8 ± 2.1 | -40.4 ± 0.6
CC1=CSC1 | C=C(C)C=S | 29.0 ± 0.4 | -5.2 ± 0.4
FC(=S)CC1C=NC1 | C=N/C=C/CC(F)=S | 34.0 ± 0.6 | -6.1 ± 0.6
N#CCC1=NCC1 | C=NC(=C)CC#N | 36.3 ± 0.5 | -2.5 ± 0.5
N#CSC1=CCCN=C1F | C=C/C(SC#N)=C(/F)N=C | 48.8 ± 0.7 | 25.6 ± 0.7
Cc1nccn1C | CC#[N+][CH-]/C=N\C | 87.6 ± 0.5 | 65.4 ± 0.5